Lowest calculated barriers found (gas phase, electronic energies; relative to separate molecules; from a machine-learned potential, ±0.8 kcal/mol)

reaction, barrier, reaction energy (kcal/mol)
C=C=NC(N)N.FC1=CCCC1 -> NC(N)/N=C/CC1CCC=C1F | 43.2 | -29.5
C=C=NC(N)N.FC1=CCCC1 -> C=CN(C(N)N)C1CCC=C1F | 45.3 | -20.6